[1,3] hydrogen shift: 25 computed examples (electronic energies, gas phase; closed-shell steps only; machine-learned potential)

barrier, reaction energy in kJ/mol
C/N=C(/C)C(=N)C=S | C/N=C(/C)C(N)=C=S | 262 ± 9 | 28 ± 2
C#CCSC(/N=C(/C)N)OC | C#CCSC(NC(=C)N)OC | 270 ± 3 | 44 ± 3
C/C(=C\N=O)N1CNP1 | CC(=C=NO)N1CNP1 | 189 ± 3 | 33 ± 3
C=C(O)C(O)(P)CC | CCC(O)(P)C(C)=O | 246 ± 2 | -63 ± 2
NN1SNC(O)C1=O | NN1SNC(O)=C1O | 351 ± 2 | 90 ± 2
CP/C(=C\O)NCO | C/P=C(/[CH-]O)[NH2+]CO | 213 ± 2 | 157 ± 2
CC[C@@H](S)CC(=O)[C@H](C)O | CC[C@@H](S)/C=C(\O)[C@H](C)O | 318 ± 3 | 43 ± 3
NC1=CC(F)N1 | NC1=NC(F)C1 | 313 ± 2 | -59 ± 2
C[C@@H]1C(=N)C[C@]1(C)F | CC1=C(N)CC1(C)F | 348 ± 2 | 2 ± 2
CC(N)C(=S)CN | CC(N)/C(S)=C\N | 232 ± 2 | -11 ± 2
N/C=C1/CCOSC(O)C1=O | N=C[C@@H]1CCOS[C@H](O)C1=O | 300 ± 3 | 53 ± 3
C=CCCN=S | C=CC/C=N/S | 219 ± 9 | -71 ± 9
CNO/C=C(\N)OC | C[N-]OCC(=[NH2+])OC | 273 ± 9 | 201 ± 9
NC(S)=C=C=O | [NH3+]C(=S)C#C[O-] | 155 ± 2 | 79 ± 2
CC(=O)C1OCNC(=O)S1 | C=C(O)C1OCNC(=O)S1 | 301 ± 3 | 44 ± 3
C=C(C)NC(C)=S | C=C(C)NC(=C)S | 245 ± 2 | 70 ± 2
CC/C=C(C)/C(C)=N\PS | C=C(NPS)/C(C)=C/CC | 278 ± 3 | 5 ± 3
CC1(F)CN(N)PCO1 | CC1(F)CN([NH3+])[P-]CO1 | 198 ± 3 | 171 ± 3
C/N=C(/C)CCNC | C=C(CCNC)NC | 267 ± 2 | -2 ± 2
C=NC(C)(O)C(=S)CC | C=NC(C)(O)/C(S)=C\C | 261 ± 3 | 31 ± 3
CC(C)C(N)=C=S | CC(C)=C(N)C=S | 215 ± 2 | -60 ± 2
CCOC(C)=C=CO | CCO/C(C)=C/C=O | 197 ± 1 | -111 ± 1
C=NNCCN(C)C | C/N=N/CCN(C)C | 277 ± 2 | 0 ± 2
O=C1C=CSCO1 | OC1=C=CSCO1 | 294 ± 2 | 220 ± 2
CNC(N)=C=C(C)CO | C[N-]C([NH3+])=C=C(C)CO | 223 ± 3 | 173 ± 3